Loss of water, calculated (electronic energies, gas phase; products apart; closed-shell steps only; ±0.6 kcal/mol)

(barrier, reaction energy; kcal/mol)
CCCCC(O)S | CCC/C=C/S.O | 71.6 | 13.4
CCC(O)(S)C=C=S | CCC(=S)C=C=S.O | 40.5 | 3.5
CC=C=C(CO)CCC | C=C(C#CC)CCC.O | 74.3 | 7.5
C[C@@H](O)CC[C@H](Cl)[SiH2]Cl | C/C=C/CC(Cl)[SiH2]Cl.O | 72.8 | 13.8
CCC1=CCC(N)(O)O1 | CCC1=CCC(=N)O1.O | 53.7 | 10.0
C[C@@H](S)[C@@H](C)/C(O)=C\N | CC(=C=CN)C(C)S.O | 83.5 | 22.5